Calculated reactions, lowest barriers found (gas phase, no zero-point energy; reactants and products apart; closed-shell steps only)

Reactant: CP(C)/C=C/[N+](=O)[O-].[SiH4]
Product: CP(C)C/C=[N+](/[O-])O[SiH3]
Barrier: 1.40 ± 0.03 eV
Reaction energy: -1.75 ± 0.03 eV

Reactant: CP(C)/C=C/[N+](=O)[O-].[SiH4]
Product: CP(C)/C=C/N(O)O[SiH3]
Barrier: 1.65 ± 0.03 eV
Reaction energy: -1.35 ± 0.03 eV

Reactant: CP(C)/C=C/[N+](=O)[O-].[SiH4]
Product: CP(C)C([SiH3])/C=[N+](/[O-])O
Barrier: 1.86 ± 0.03 eV
Reaction energy: -0.79 ± 0.03 eV

Reactant: CP(C)/C=C/[N+](=O)[O-].[SiH4]
Product: CP(C)C/C=[N+](\[O-])O[SiH3]
Barrier: 2.15 ± 0.03 eV
Reaction energy: -1.81 ± 0.03 eV

* * *

Reactant: C=C[C@]1(O)C=NO[C@@H]1C
Product: C=CC(O)(C=N)C(C)=O
Barrier: 2.39 ± 0.09 eV
Reaction energy: -1.23 ± 0.03 eV

Reactant: C=C[C@]1(O)C=NO[C@@H]1C
Product: C=C[C@]1(O)[C]NO[C@@H]1C
Barrier: 3.28 ± 0.03 eV
Reaction energy: +1.48 ± 0.03 eV

* * *

Reactant: COC/C=C/[N+](=O)[O-].P
Product: COC/C=C/N(O)OP
Barrier: 1.68 ± 0.09 eV
Reaction energy: -0.32 ± 0.03 eV

Reactant: COC/C=C/[N+](=O)[O-].P
Product: COCC(P)/C=[N+](/[O-])O
Barrier: 1.70 ± 0.03 eV
Reaction energy: -0.49 ± 0.03 eV

Reactant: COC/C=C/[N+](=O)[O-].P
Product: COC/C=C/N=O.O=[PH3]
Barrier: 1.91 ± 0.09 eV
Reaction energy: -0.85 ± 0.03 eV

* * *

Reactant: C=C(C=O)C(CC)[SiH](C)C
Product: CC[C@H]1[C@](C)(C=O)[Si]1(C)C
Barrier: 2.23 ± 0.03 eV
Reaction energy: +0.28 ± 0.03 eV

Reactant: C=C(C=O)C(CC)[SiH](C)C
Product: CC[C@H]1/C(=C/O)CC[Si@@H]1C
Barrier: 3.40 ± 0.04 eV
Reaction energy: +0.03 ± 0.03 eV

Reactant: C=C(C=O)C(CC)[SiH](C)C
Product: C=CC(CC)[SiH](C)C.[C-]#[O+]
Barrier: 3.97 ± 0.03 eV
Reaction energy: +0.28 ± 0.03 eV